Ring closure (ring of 5), calculated (electronic energies, gas phase; from a machine-learned potential)

(reaction energy; kcal/mol)
C/C=C(/C)N(C)C=C=O>>CC1=[N+](C)C=C([O-])C1C  -18.8 ± 0.6
C=CNC(=O)C(=S)CCCN>>NCCC/C([S-])=C1\[NH+]=CCO1  31.4 ± 0.8
C=C=C=NC(C)=O>>C=C1[C]N=C(C)O1  21.3 ± 2.1
C#CCC(=O)/C=C(/[O-])CC(C)C>>CC(C)CC(=O)C1C=[C-]CC1=O  19.2 ± 0.6